Computed reactions and their energies (electronic energies, gas phase; relative to the pair in contact; products in contact; machine-learned potential, ±0.7 kcal/mol)

C=[N+]([O-])[O-].ClCC1CCC1

| product | reaction energy (kcal/mol) | kind |
|---|---|---|
| C=[N+]([O-])OCC1CCC1.[Cl-] | -12.0 | substitution at carbon |
| C=C1CCC1.C=[N+]([O-])O.[Cl-] | 4.7 | loss of chloride |
| C=CCCCO[N+](=C)[O-].[Cl-] | -12.2 |  |